Calculated reaction energies (gas phase, electronic energies; products apart; closed-shell steps only; ±3 kJ/mol)

**C[C@H]1CC[C@@]2(C)S[C@@H]12**

| product | reaction energy (kJ/mol) | kind |
|---|---|---|
| CC1=C(S)C(C)CC1 | +13 |  |
| C=C1CC[C@H](C)[C@@H]1S | +41 |  |
| CC1=CC[C@H](C)[C@@H]1S | +24 |  |
| C[C@H]1CCC(=S)[C@@H]1C | +9 |  |

**C=C(CC)N=C=C(C)S**

| product | reaction energy (kJ/mol) | kind |
|---|---|---|
| C=C(CC)[NH+]=C=C(C)[S-] | +71 | [1,4] hydrogen shift |
| C=C(CC)/N=C1\SC1C | -30 |  |
| C=C(CC)/N=C/C(C)=S | -56 | [1,3] hydrogen shift |
| C#CCC.CC(S)C#N | +52 |  |
| C=C(S)C1=NC1(C)CC | +18 |  |

**C=C/C(N=C)=C(\CO)CS**

| product | reaction energy (kJ/mol) | kind |
|---|---|---|
| C=C/C(=N/CS)C(=C)CO | +9 | [1,5] shift of a group |
| C=CC1=C(CO)CSCN1 | -82 |  |
| C=N/C(=C/CO)C(=C)CS | +11 | [1,5] shift of a group |
| C=NC1=C(CS)COC1C | -48 |  |
| C=C[C@H](N=C)[C@@]1(CO)CS1 | -8 |  |
| C=NC(=C\C)/C(=C/O)CS | -22 | [1,5] hydrogen shift |
| C=C[C@H](N=C)[C@]1(CS)CO1 | +56 |  |